Addition: 6 computed examples (gas phase, electronic energies; relative to the pair in contact; ±0.4 kcal/mol)

barrier in kcal/mol
CC#[O+].O=S=O>>O=S(O)CC#[O+]  50.0
C=[O+]C.O=S=O>>C/[O+]=C\O[SH]=O  46.8
O=S=O.[BH4-]>>[BH3-]O[SH]=O  23.2
C=[O+]C.O=S=O>>C=[O+]CO[SH]=O  39.8
C=[O+]C.O=S=O>>C=[O+]CS(=O)O  54.3
C=[OH+].O=S=O>>O=[SH]OC=[OH+]  41.4